Calculated barriers for different R in [R]COC(C)=O with formonitrile oxide ([3+2] cycloaddition) (electronic energies, gas phase; relative to separate molecules; lowest routes found; from a machine-learned potential, ±3 kJ/mol)

R = oxiranyl: C#[N+][O-].CC(=O)OCC1CO1 → C[C@]1(OC[C@@H]2CO2)OC=NO1

barrier relative to R = H, reaction energy (kJ/mol)
R = carbamoyl, -4, -110
R = formyl, -3, -106
R = H, 0, -106
R = oxiranyl, +2, -105
R = chloro, +7, -110
(R = H: 92 kJ/mol)